Easiest reactions found, calculated (electronic energies, gas phase; products apart; closed-shell steps only; from a machine-learned potential)

**CC(=O)NCc1ccc(C)cc1**
  C.Cc1ccc(CN=C=O)cc1   Ea = 86.3 ± 0.8 kcal/mol; reaction energy 16.5 ± 0.8 kcal/mol  (loss of methane)
  C=NC(C)=O.Cc1ccccc1   Ea = 89.7 ± 1.0 kcal/mol; reaction energy 34.0 ± 0.8 kcal/mol


**CC(=O)NCF**
  C/C(O)=N\CF   Ea = 45.4 ± 0.4 kcal/mol; reaction energy 13.7 ± 0.4 kcal/mol  ([1,3] hydrogen shift)
  C=NC(C)=O.F   Ea = 55.1 ± 0.5 kcal/mol; reaction energy 24.1 ± 0.4 kcal/mol  (loss of hydrogen fluoride)
  C=N.CC(=O)F   Ea = 57.3 ± 0.4 kcal/mol; reaction energy 23.9 ± 0.4 kcal/mol
  C=C=O.C=N.F   Ea = 62.7 ± 0.4 kcal/mol; reaction energy 55.6 ± 0.4 kcal/mol
  C=C(O)NCF   Ea = 68.2 ± 0.4 kcal/mol; reaction energy 22.8 ± 0.4 kcal/mol  ([1,3] hydrogen shift)
  CC(=N)OCF   Ea = 76.5 ± 0.4 kcal/mol; reaction energy 15.7 ± 0.4 kcal/mol  ([1,3] shift of a group)
  C=C=O.NCF   Ea = 79.3 ± 0.4 kcal/mol; reaction energy 37.1 ± 0.4 kcal/mol  (loss of ketene)
  C.O=C=NCF   Ea = 87.6 ± 0.4 kcal/mol; reaction energy 18.2 ± 0.4 kcal/mol  (loss of methane)


**CS(=O)(=O)OCC(=O)NCCN**
  CS1(=O)(O)OCC(=O)N1CCN   Ea = 58.6 ± 0.9 kcal/mol; reaction energy 47.9 ± 0.8 kcal/mol
  C=S(=O)(O)OCC(=O)NCCN   Ea = 71.9 ± 0.8 kcal/mol; reaction energy 50.4 ± 0.8 kcal/mol  ([1,3] hydrogen shift)
  C=N.CNC(=O)COS(C)(=O)=O   Ea = 105.3 ± 0.8 kcal/mol; reaction energy 23.6 ± 0.8 kcal/mol


**C=C(C)CNC(=O)Cc1ccco1**
  CC1(C)CN=C(Cc2ccco2)O1   Ea = 70.8 ± 0.9 kcal/mol; reaction energy -1.2 ± 0.9 kcal/mol
  CC1CN=C(Cc2ccco2)OC1   Ea = 81.3 ± 0.9 kcal/mol; reaction energy 5.4 ± 0.9 kcal/mol
  C=C(C)CN=C=O.Cc1ccco1   Ea = 86.4 ± 0.9 kcal/mol; reaction energy 18.4 ± 0.9 kcal/mol